Computed reactions, easiest found (electronic energies, gas phase; reactants and products apart; closed-shell steps only)

# O=C1[C@@H](O)[C@@H]2CS[C@H]12
1. O=C[C@]1(O)[C@@H]2CS[C@@H]21; energy change +37 ± 2 kJ/mol, barrier 158 ± 2 kJ/mol
2. O[C@]12O[C@H]1[C@@H]1CS[C@@H]12; energy change +86 ± 2 kJ/mol, barrier 218 ± 2 kJ/mol


# C=C(C)/C=C(\F)CC
1. C=C(C)C=C=CC.F; energy change +104 ± 2 kJ/mol, barrier 312 ± 2 kJ/mol  (loss of hydrogen fluoride)
2. CC(C)=CC1(F)CC1; energy change +52 ± 2 kJ/mol, barrier 313 ± 2 kJ/mol
3. C/C=C(/F)C=C(C)C; energy change +2 ± 2 kJ/mol, barrier 368 ± 2 kJ/mol  ([1,5] hydrogen shift)


# C=CC(C)COOC
1. C=CC(C)C=O.CO; energy change -205 ± 1 kJ/mol, barrier 167 ± 8 kJ/mol  (loss of methanol)


# CC1(Cl)CC=CC1
1. CC1=CC=CC1.Cl; energy change +60 ± 2 kJ/mol, barrier 205 ± 2 kJ/mol  (loss of hydrogen chloride)
2. C=C1CC=CC1.Cl; energy change +88 ± 2 kJ/mol, barrier 209 ± 2 kJ/mol  (loss of hydrogen chloride)
3. C[C@@H]1CC=C[C@@H]1Cl; energy change +5 ± 2 kJ/mol, barrier 264 ± 2 kJ/mol
4. ClCC1CC=CC1; energy change +12 ± 2 kJ/mol, barrier 287 ± 2 kJ/mol


# N#CCC(=O)CC(=O)CCl
1. N#CCC(=O)/C=C(/O)CCl; energy change +17 ± 3 kJ/mol, barrier 253 ± 3 kJ/mol  ([1,3] hydrogen shift)
2. N#CC/C(O)=C\C(=O)CCl; energy change +25 ± 3 kJ/mol, barrier 258 ± 3 kJ/mol  ([1,3] hydrogen shift)
3. N#C/C=C(/O)CC(=O)CCl; energy change +15 ± 3 kJ/mol, barrier 268 ± 3 kJ/mol  ([1,3] hydrogen shift)
4. C=C=N.O=C=CC(=O)CCl; energy change +192 ± 3 kJ/mol, barrier 273 ± 3 kJ/mol
5. N=C1CC(=O)C=C(CCl)O1; energy change +7 ± 3 kJ/mol, barrier 273 ± 3 kJ/mol
6. C=C(O)CC#N.O=C=CCl; energy change +184 ± 3 kJ/mol, barrier 279 ± 3 kJ/mol
7. N#CCC(=O)C/C(O)=C\Cl; energy change +44 ± 3 kJ/mol, barrier 287 ± 3 kJ/mol  ([1,3] hydrogen shift)
8. N=C=CC(=O)CC(=O)CCl; energy change +80 ± 3 kJ/mol, barrier 350 ± 3 kJ/mol


# CC1=CCC1C.COCC(=S)Cl
1. COC[C@@](S)(Cl)[C@@H]1CC(C)=C1C; energy change -111 ± 4 kJ/mol, barrier 77 ± 4 kJ/mol  (addition)
2. CO/C=C(\Cl)S[C@@H]1C[C@@H](C)[C@H]1C; energy change -104 ± 4 kJ/mol, barrier 100 ± 4 kJ/mol  (addition)
3. COC[C@@H](Cl)S[C@@]1(C)C=C[C@@H]1C; energy change -72 ± 4 kJ/mol, barrier 101 ± 4 kJ/mol  (addition)


# CCCC(=[NH2+])O[B-](F)(F)F
1. CCCC(N)(F)OB(F)F; energy change +117 ± 3 kJ/mol, barrier 156 ± 3 kJ/mol  ([1,3] shift of a group)
2. CCCC(=N)O.FB(F)F; energy change +135 ± 3 kJ/mol, barrier 239 ± 3 kJ/mol
3. CC/C=C(/N)[OH+][B-](F)(F)F; energy change +159 ± 3 kJ/mol, barrier 330 ± 3 kJ/mol  ([1,3] hydrogen shift)


# O=C(F)C(S)CS
1. F.O=C1SC1CS; energy change +112 ± 2 kJ/mol, barrier 189 ± 2 kJ/mol  (loss of hydrogen fluoride)
2. F.O=C1SCC1S; energy change +56 ± 2 kJ/mol, barrier 198 ± 2 kJ/mol  (loss of hydrogen fluoride)
3. O[C@@]1(F)S[C@H]1CS; energy change +85 ± 2 kJ/mol, barrier 202 ± 2 kJ/mol
4. O[C@@]1(F)SC[C@H]1S; energy change +60 ± 2 kJ/mol, barrier 207 ± 2 kJ/mol
5. C=S.O/C(F)=C/S; energy change +214 ± 2 kJ/mol, barrier 229 ± 2 kJ/mol
6. O/C(F)=C(/S)CS; energy change +90 ± 2 kJ/mol, barrier 253 ± 2 kJ/mol
7. F.O=C=C(S)CS; energy change +127 ± 2 kJ/mol, barrier 264 ± 2 kJ/mol  (loss of hydrogen fluoride)
8. CS[SH+]/C=C(/[O-])F; energy change +148 ± 2 kJ/mol, barrier 356 ± 2 kJ/mol
9. CS.O=C(F)C=S; energy change +124 ± 2 kJ/mol, barrier 358 ± 2 kJ/mol  (loss of methanethiol)
10. O=C(F)CC(S)S; energy change +1 ± 2 kJ/mol, barrier 397 ± 3 kJ/mol